Computed activation energies (gas phase, no zero-point energy; ±2 kJ/mol)

N=C1CN=C(O)C1
  N=C1CNC(=O)C1   barrier 168 kJ/mol
  NC1=CN=C(O)C1   barrier 322 kJ/mol
  CC(=N)CN=C=O   barrier 344 kJ/mol
  C/C(O)=N\CC#N   barrier 385 kJ/mol